Reactions found by calculation (gas phase, no zero-point energy; products apart; machine-learned potential, ±2 kJ/mol)

reactant: O=C1CNC(=[CH2:1])N1[SH:2]
product: O=C1CNC([CH3:1])=[N+]1[S-:2]
bonds: broken S2–H3; formed C1–H3
barrier: 104 kJ/mol
reaction energy: +3 kJ/mol

reactant: C=C1NCC(=O)[N:1]1[SH:2]
product: C=C1NCC(=O)[NH+:1]1[S-:2]
bonds: broken S2–H3; formed N1–H3
barrier: 218 kJ/mol
reaction energy: +130 kJ/mol

reactant: O=C1C[NH:2]C(=[CH2:1])N1S
product: O=C1C[N:2]=C([CH3:1])N1S
bonds: broken N2–H3; formed C1–H3
barrier: 263 kJ/mol
reaction energy: -49 kJ/mol

reactant: O=C1N(S)C(=[CH2:1])N[CH2:2]1
product: [O-]c1[n+](S)c([CH3:1])[nH][cH:2]1
bonds: broken C2–H3; formed C1–H3
barrier: 325 kJ/mol
reaction energy: +20 kJ/mol

reactant: C=C1N[CH2:1]C(=[O:2])N1S
product: C=C1N[CH:1]=C([OH:2])N1S
bonds: broken C1–H3; formed O2–H3
barrier: 342 kJ/mol
reaction energy: +99 kJ/mol

reactant: C=C1N[CH2:1][C:2](=O)[N:3]1S
product: C=C(N[CH:1]=[C:2]=O)[NH:3]S
bonds: broken C1–H4, C2–N3; formed N3–H4
barrier: 373 kJ/mol
reaction energy: +158 kJ/mol

reactant: NC1=C[CH2:1][P:2]1F
product: N/C(C=[CH2:1])=[P:2]\F
bonds: broken C1–P2
barrier: 78 kJ/mol
reaction energy: +2 kJ/mol

reactant: NC1=[CH:1]C[P:2]1[F:3]
product: NC1=[P:2]C[CH:1]1[F:3]
bonds: broken P2–F3; formed C1–F3
barrier: 288 kJ/mol
reaction energy: +83 kJ/mol

reactant: CC/C=C(\NCC)[C:1](C)([OH:2])[OH:3]
product: CC/C=C(\NCC)[C:1](C)=[O:2].[OH2:3]
bonds: broken C1–O3, O2–H4; formed O3–H4
barrier: 183 kJ/mol
reaction energy: +13 kJ/mol

reactant: CC/C=C(\NCC)[C:1](O)([CH3:2])[OH:3]
product: CC/C=C(\NCC)[C:1](O)=[O:3].[CH4:2]
bonds: broken C1–C2, O3–H4; formed C2–H4
barrier: 342 kJ/mol
reaction energy: -26 kJ/mol